Calculated reaction path (gas phase, no zero-point energy; ±2 kJ/mol)

CC#COC(Br)C=S → CC(=C=O)S/C=C/Br ([3,3] sigmatropic shift)

Reactant (Å):
C -0.6 -1.7 -2.2
C -0.6 -1.1 -0.8
C -0.5 -0.7 0.3
O -0.4 -0.2 1.6
C 0.7 0.7 1.7
Br 0.9 1.0 3.6
C 0.3 2.0 1.1
S 1.2 2.8 0.0
H -0.7 -2.7 -2.1
H -1.5 -1.3 -2.7
H 0.2 -1.4 -2.7
H 1.6 0.3 1.3
H -0.7 2.4 1.4

Transition state (Å), 53 kJ/mol above it:
C -0.6 -0.9 -2.3
C -0.5 -0.7 -0.9
C -0.4 -1.0 0.3
O -0.3 -0.8 1.6
C 0.8 0.5 2.0
Br 0.5 0.6 3.8
C 0.2 1.6 1.2
S 0.6 1.5 -0.4
H -0.7 -2.0 -2.5
H -1.4 -0.4 -2.8
H 0.3 -0.6 -2.8
H 1.7 0.1 1.7
H -0.6 2.2 1.6

Product (Å), at -165 kJ/mol:
C -1.3 -0.2 -1.7
C -0.3 -0.8 -0.9
C -0.3 -2.0 -0.4
O -0.3 -3.1 0.1
C 1.6 1.2 2.0
Br 1.1 2.3 3.4
C 0.7 0.9 1.0
S 1.2 0.0 -0.4
H -2.1 -0.9 -1.9
H -1.8 0.6 -1.2
H -0.9 0.1 -2.6
H 2.6 0.8 2.0
H -0.3 1.4 1.0

Changing bonds at start, saddle and product (Å; atoms numbered as listed): O4-C5 1.42, 1.73, 5.05; C2-S8 4.41, 2.49, 1.76


OCP1C=CCC1O → C=O.OC1CCC=P1 (loss of formaldehyde)

Reactant (Å):
O -1.2 -1.4 -1.3
C 0.2 -1.7 -1.2
P 1.2 -0.6 -0.1
C 0.2 -0.7 1.4
C -0.6 0.3 1.5
C -0.6 1.3 0.4
C 0.5 1.1 -0.5
O 1.5 2.1 -0.4
H -1.5 -1.3 -0.3
H 0.4 -2.7 -1.0
H 0.6 -1.5 -2.3
H 0.3 -1.5 2.1
H -1.3 0.4 2.4
H -1.6 1.3 -0.1
H -0.6 2.4 0.8
H 0.2 1.1 -1.6
H 2.1 1.9 0.3

Transition state (Å), 168 kJ/mol above it:
O -1.3 -1.3 -1.0
C -0.1 -1.8 -1.2
P 1.5 -0.6 -0.0
C 0.4 -0.7 1.3
C -0.8 0.0 1.2
C -0.6 1.3 0.4
C 0.6 1.0 -0.6
O 1.5 2.1 -0.7
H -1.3 -0.7 0.3
H 0.2 -2.8 -0.9
H 0.4 -1.4 -2.1
H 0.5 -1.5 2.0
H -1.5 0.1 2.0
H -1.4 1.6 -0.2
H -0.3 2.1 1.0
H 0.3 0.9 -1.6
H 1.9 2.2 0.2

Product (Å), at 72 kJ/mol:
O -1.4 -1.5 -1.7
C -0.4 -2.1 -1.7
P 1.7 -0.3 0.2
C 0.5 -0.8 1.3
C -0.8 0.0 1.2
C -0.4 1.4 0.6
C 0.6 1.1 -0.5
O 1.4 2.3 -0.8
H -1.5 -0.5 0.6
H -0.3 -3.1 -1.2
H 0.5 -1.8 -2.3
H 0.6 -1.6 1.9
H -1.2 0.1 2.2
H -1.3 1.9 0.2
H -0.0 2.0 1.4
H 0.2 0.7 -1.4
H 1.8 2.6 -0.1

Changing bonds at start, saddle and product (Å; atoms numbered as listed): O1-H9 0.96, 1.37, 2.51; C2-P3 1.86, 2.26, 3.39; C5-H9 2.62, 1.26, 1.10


CNSC(=C(C)C)C(C)Br → C=N.CC(C)C(=S)C(C)Br

Reactant (Å):
C 0.2 2.6 -1.3
N -1.1 2.0 -1.4
S -1.7 1.3 -0.1
C -0.5 0.1 0.4
C -0.0 -0.8 -0.4
C -0.6 -1.0 -1.8
C 1.1 -1.7 -0.1
C -0.2 0.2 1.9
C -0.2 -1.0 2.7
Br 1.6 1.1 2.1
H 0.2 3.3 -0.5
H 0.5 3.1 -2.3
H 1.0 1.8 -1.1
H -1.2 1.5 -2.3
H -0.0 -0.5 -2.5
H -1.6 -0.7 -1.9
H -0.5 -2.1 -2.1
H 1.7 -1.4 0.7
H 1.8 -1.8 -1.0
H 0.8 -2.7 0.1
H -0.8 1.0 2.3
H -0.0 -0.8 3.8
H 0.5 -1.8 2.4
H -1.2 -1.5 2.7

Transition state (Å), 167 kJ/mol above it:
C 0.3 2.1 -1.3
N -1.0 2.3 -1.2
S -2.0 1.2 -0.0
C -0.8 0.1 0.5
C 0.1 -0.4 -0.6
C -0.6 -0.9 -1.8
C 1.3 -1.2 -0.2
C -0.4 0.2 1.9
C -0.2 -1.1 2.6
Br 1.2 1.4 2.2
H 0.9 2.5 -0.5
H 0.8 2.1 -2.3
H 0.5 0.7 -1.0
H -1.5 2.2 -2.1
H 0.1 -0.9 -2.7
H -1.5 -0.4 -2.1
H -0.9 -2.0 -1.7
H 1.9 -0.8 0.6
H 1.9 -1.2 -1.1
H 1.0 -2.2 0.1
H -1.2 0.8 2.5
H -0.0 -0.9 3.7
H 0.7 -1.7 2.3
H -1.1 -1.7 2.5

Product (Å), at 29 kJ/mol:
C 0.1 3.2 -1.3
N -0.9 2.7 -0.6
S -2.3 -0.5 0.1
C -0.7 -0.3 0.3
C 0.4 -0.8 -0.7
C -0.2 -1.1 -2.1
C 1.1 -2.0 -0.1
C -0.3 0.4 1.6
C -0.4 -0.5 2.8
Br 1.6 1.1 1.6
H 1.1 3.1 -0.9
H -0.0 3.6 -2.3
H 1.1 0.0 -0.8
H -1.7 2.8 -1.1
H 0.7 -1.4 -2.7
H -0.7 -0.2 -2.5
H -0.9 -1.9 -2.0
H 1.6 -1.8 0.9
H 1.9 -2.3 -0.8
H 0.4 -2.8 0.0
H -0.9 1.3 1.7
H -0.2 -0.0 3.7
H 0.2 -1.4 2.7
H -1.5 -0.9 2.8

Bond lengths, start to saddle to product (Å; atoms in order): C1-H13 1.09, 1.48, 3.32; N2-S3 1.68, 1.95, 3.62; C5-H13 2.94, 1.27, 1.09